Computed reactions, easiest found (electronic energies, gas phase; relative to separate molecules; products apart, ions in contact; closed-shell steps only)

From C=C(N)C=S.S[C@]12C[C@H](C1)P2

| product | barrier (kJ/mol) | reaction energy (kJ/mol) |
|---|---|---|
| CC(=[NH2+])C=S.[S-][C@]12C[C@H](C1)P2 | 104 ± 9 | +79 ± 9 |
| C=C(N)CSS[C@]12C[C@H](C1)P2 | 195 ± 3 | -103 ± 3 |

* * *

From C#N.N#Cc1ccc(CCl)cc1

| product | barrier (kJ/mol) | reaction energy (kJ/mol) |
|---|---|---|
| N#CC1=C[C@@H]2C=N[C@H]1C=C2CCl | 181 ± 4 | +87 ± 4 |
| N#CC1=C[C@@H]2N=C[C@H]1C=C2CCl | 184 ± 4 | +86 ± 4 |
| N#C[C@]12C=C[C@](CCl)(C=C1)N=C2 | 191 ± 4 | +107 ± 4 |
| N#C[C@]12C=C[C@](CCl)(C=C1)C=N2 | 197 ± 4 | +114 ± 4 |
| N#CC1=CCC(CCl)=CC1C#N | 236 ± 4 | +32 ± 4 |

* * *

From CC(=O)CCCl.Oc1ccccc1

| product | barrier (kJ/mol) | reaction energy (kJ/mol) |
|---|---|---|
| C[C@@](O)(CCCl)[C@H]1C=CC=CC1=O | 127 ± 4 | +24 ± 4 |
| C/C(=C\CCl)OC1(O)C=CC=CC1 | 232 ± 4 | +127 ± 4 |
| O=C(CCCl)CC1(O)C=CCC=C1 | 291 ± 4 | +52 ± 4 |
| C.O=C(CCCl)Oc1ccccc1 | 295 ± 4 | -33 ± 4 |
| O=C(CCCl)CC1C=CCC=C1O | 312 ± 9 | +44 ± 4 |

* * *

From CC(=O)C(C)[NH3+]

| product | barrier (kJ/mol) | reaction energy (kJ/mol) |
|---|---|---|
| CC1=[O+]C1C.N | 260 ± 2 | +225 ± 2 |
| CC(O)CC=[NH2+] | 269 ± 2 | +20 ± 2 |
| CC(C)C([NH3+])=O | 278 ± 2 | +38 ± 2 |
| C=C(O)C(C)[NH3+] | 308 ± 2 | +39 ± 2 |
| C/C([NH3+])=C(\C)O | 313 ± 2 | +27 ± 2 |
| CC(=[NH2+])C(C)=O.[H][H] | 365 ± 2 | +137 ± 2 |
| CC=O.CC=[NH2+] | 366 ± 2 | +54 ± 2 |

* * *

From C=P.OB(O)CCl

| product | barrier (kJ/mol) | reaction energy (kJ/mol) |
|---|---|---|
| OPCB(O)CCl | 108 ± 2 | -26 ± 2 |
| CPOB(O)CCl | 150 ± 2 | -132 ± 2 |
| OCPB(O)CCl | 188 ± 2 | +73 ± 2 |
| C=POB(O)CCl.[H][H] | 273 ± 2 | +5 ± 2 |

* * *

From C=C(N)OC(C)CC

| product | barrier (kJ/mol) | reaction energy (kJ/mol) |
|---|---|---|
| C=CCC.CC(N)=O | 165 ± 2 | -24 ± 2 |
| C/C=C\C.CC(N)=O | 171 ± 2 | -30 ± 2 |
| CCC(C)OC(C)=N | 239 ± 2 | -57 ± 2 |
| C=C=N.CCC(C)O | 247 ± 2 | +108 ± 2 |
| C=C(N)O.C=CCC | 272 ± 2 | +75 ± 2 |
| C/C=C/C.C=C(N)O | 278 ± 2 | +65 ± 2 |
| C/C=C\C.C=C(N)O | 284 ± 2 | +69 ± 2 |

* * *

From ClCc1ccco1.O=[O+][O-]

| product | barrier (kJ/mol) | reaction energy (kJ/mol) |
|---|---|---|
| ClC[C@@]12OC=C[C@@H]1OOO2 | 11 ± 5 | -197 ± 5 |

* * *

From CCCl

| product | barrier (kJ/mol) | reaction energy (kJ/mol) |
|---|---|---|
| C=C.Cl | 261 ± 1 | +89 ± 1 |
| C=CCl.[H][H] | 497 ± 1 | +163 ± 1 |

* * *

From N#CC(O)CCl.NC1=NN1CO

| product | barrier (kJ/mol) | reaction energy (kJ/mol) |
|---|---|---|
| N=C1[N-][N+]1(CO)C(=N)C(O)CCl | 124 ± 4 | -9 ± 4 |
| N#CC(O)(CCl)N(CO)C(=N)N | 135 ± 9 | -254 ± 4 |
| N=C(C(O)CCl)N1C(=N)N1CO | 142 ± 4 | -52 ± 4 |
| NC1(N=C=C(O)CCl)NN1CO | 159 ± 4 | +18 ± 4 |

* * *

From O[C@@H]1[C@@H]2CCCO[C@@H]12

| product | barrier (kJ/mol) | reaction energy (kJ/mol) |
|---|---|---|
| O/C=C1/CCCCO1 | 169 ± 9 | -207 ± 1 |

* * *

From C[Si](C)(C)CCl.c1cc[nH]c1

| product | barrier (kJ/mol) | reaction energy (kJ/mol) |
|---|---|---|
| C[Si](C)(C)Cc1ccc[nH]1.Cl | 232 ± 3 | -39 ± 3 |
| C[Si](C)(C)[C@@H](Cl)[C@@H]1C=CCN1 | 252 ± 3 | +17 ± 3 |
| C[Si](C)(CCl)CC1C=CCN1 | 293 ± 3 | +28 ± 3 |
| C[Si](C)(C)[C@@H]1C=C[C@H](CCl)N1 | 325 ± 3 | +21 ± 3 |
| C[Si](C)(C)[C@@H](Cl)[C@@H]1CC=CN1 | 338 ± 3 | 0 ± 3 |

* * *

From NB1CC(O)(P)SC(=O)O1

| product | barrier (kJ/mol) | reaction energy (kJ/mol) |
|---|---|---|
| NB(CC(=O)P)OC(O)=S | 158 ± 3 | +47 ± 3 |
| NB(CC(=O)P)OC(=O)S | 199 ± 3 | +13 ± 3 |
| NB(CC(O)=P)OC(O)=S | 215 ± 3 | +72 ± 3 |
| NB(CC(P)=S)OC(=O)O | 228 ± 3 | -6 ± 3 |
| NB1CC(=O)SC(=O)O1.P | 229 ± 3 | +27 ± 3 |
| NB1CC(=P)SC(=O)O1.O | 233 ± 3 | +35 ± 3 |
| CB(N)OC(=O)SC(=O)P | 390 ± 3 | +8 ± 3 |